Calculated reactions (electronic energies, gas phase; closed-shell steps only)

**COC1(CN)COC1**
* C=C(CN)OC.C=O, activation energy 274 ± 9 kJ/mol
* CNCC1(O)COC1, activation energy 313 ± 2 kJ/mol
* CO.NC=C1COC1, activation energy 313 ± 2 kJ/mol
* COCC1(CN)CO1, activation energy 322 ± 2 kJ/mol
* COC1(CO)CNC1, activation energy 335 ± 9 kJ/mol
* CO.NCC1=COC1, activation energy 337 ± 2 kJ/mol
* C=N.COC1COC1, activation energy 450 ± 2 kJ/mol

---

**CC(=O)C1(NO)NO1**
* CC(=O)ON[C]NO, activation energy 197 ± 2 kJ/mol
* CC(=O)/C(NO)=[NH+]/[O-], activation energy 203 ± 2 kJ/mol
* C[C@@]1(O)ON[C@@]12NO2, activation energy 237 ± 2 kJ/mol
* C=C(O)C1(NO)NO1, activation energy 309 ± 3 kJ/mol

---

**CCOCC(N[SiH2]S)OC**
* CCOCC=N.CO[SiH2]S, activation energy 139 ± 3 kJ/mol
* CCOC/C=N/[SiH2]S.CO, activation energy 225 ± 3 kJ/mol
* CC.CO[C@@H]1CO[Si@H](S)N1, activation energy 273 ± 3 kJ/mol
* CCOCC(O)N[SiH2]SC, activation energy 283 ± 3 kJ/mol
* C=C(N[SiH2]S)OC.CCO, activation energy 328 ± 3 kJ/mol
* CCO/C=C/OC.N[SiH2]S, activation energy 340 ± 3 kJ/mol

---

**C/C=C\N(N)C(C)(C)POC**
* COP1C(C)CN(N)C1(C)C, activation energy 163 ± 3 kJ/mol